Isomers, calculated energies in kcal/mol (gas phase, no zero-point energy; best shapes found; from a machine-learned potential, ±0.6 kcal/mol)

C#CN1CNC(F)OC1 < C=C=NCOC(F)N=C < C#CN(CO)C/N=C/F < C#CNCOC(F)N=C
0.0, 2.2, 14.3, 17.9